Calculated barriers (electronic energies, gas phase; relative to separate molecules; closed-shell steps only)

{"reactant": "BrC1C=CP1.C/C(F)=C(\\O)P", "reactions_kcal_mol": [{"product": "C[C@](F)(C(=O)P)[C@H]1C[C@@H](Br)P1", "barrier": 24.0, "error": 0.8, "type": "addition"}, {"product": "C[C@](F)(C(=O)P)[C@@H]1CP[C@H]1Br", "barrier": 26.5, "error": 0.8, "type": "addition"}, {"product": "C[C@](F)(C(=O)P)[C@@H]1C[C@@H](Br)P1", "barrier": 26.6, "error": 0.8, "type": "addition"}, {"product": "C[C@](F)([C@H]1C=P[C@H]1Br)[C@H](O)P", "barrier": 28.7, "error": 0.8, "type": "addition"}]}

{"reactant": "CC(O)CPO.O=CC(Cl)CS", "reactions_kcal_mol": [{"product": "C[C@H](CPO)O[C@H](O)[C@@H](Cl)CS", "barrier": 33.5, "error": 0.8, "type": "addition"}]}

{"reactant": "C=C/C=C\\CNC", "reactions_kcal_mol": [{"product": "C/C=C\\C=C\\NC", "barrier": 36.6, "error": 0.5, "type": "[1,5] hydrogen shift"}, {"product": "C/C=C\\C=C/NC", "barrier": 39.8, "error": 0.5, "type": "[1,5] hydrogen shift"}, {"product": "CNCC1C=CC1", "barrier": 47.9, "error": 0.6, "type": "ring closure (ring of 4)"}, {"product": "CC1C=CCN1C", "barrier": 52.4, "error": 0.5}, {"product": "C=C=CC=C.CN", "barrier": 62.8, "error": 0.6, "type": "loss of methylamine"}]}

{"reactant": "F[C@]1(Cl)CC[C@@H]2S[C@@H]21", "reactions_kcal_mol": [{"product": "FC1(Cl)C=C(S)CC1", "barrier": 60.8, "error": 2.1}, {"product": "FC1(Cl)CCC=C1S", "barrier": 62.8, "error": 2.1}, {"product": "F[C@]1(Cl)CC=C[C@@H]1S", "barrier": 63.2, "error": 0.6}, {"product": "ClC1=CC[C@@H]2S[C@H]12.F", "barrier": 72.4, "error": 0.6, "type": "loss of hydrogen fluoride"}]}

{"reactant": "CC1ON1N.CCN1NC1S", "reactions_kcal_mol": [{"product": "CC(O)N=N.CCN1NC1S", "barrier": 27.1, "error": 0.8}]}

{"reactant": "FC1=NO[C@H]2CO[C@H]2C1", "reactions_kcal_mol": [{"product": "OCC1C=CC(F)=NO1", "barrier": 60.2, "error": 0.6}, {"product": "C=O.FC1=NOC=CC1", "barrier": 70.0, "error": 2.1, "type": "retro-[2+2] cycloaddition"}, {"product": "C=CO/N=C(/F)CC=O", "barrier": 70.0, "error": 0.6}, {"product": "O/N=C(/F)CC1C=CO1", "barrier": 79.0, "error": 0.6}, {"product": "N=C(F)CC1OCC1=O", "barrier": 86.0, "error": 0.6}, {"product": "C1=C[C@@H]2OC[C@@H]2ON=1.F", "barrier": 91.0, "error": 0.6, "type": "loss of hydrogen fluoride"}]}